Calculated relative energies of isomers, kcal/mol (electronic energies, gas phase; best shapes found; from a machine-learned potential, ±0.7 kcal/mol)

isomer,energy
COC1=NCC(C)C(=S)N1C,0
COC1=NCC(C)=C(S)N1C,17
COC1=[N+](C)C([S-])=C(C)CN1,31
COC1=[N+](C)[C@@H]([S-])[C@H](C)C=N1,36
C=CC(=S)N(C)C(N=C)OC,41

isomer,energy
COC(=O)C1(N)CCNC1,0
C=CC(N)(CN)C(=O)OC,11
COC(=O)[C@@]1(CN)N[C@@H]1C,18
C=CC([NH3+])([CH-]N)C(=O)OC,76

isomer,energy
CC(C)=C[SiH](C)C,0
C=C(C)[SiH](C)CC,6
C[C@@H]1[Si@H](C)C1(C)C,24
C=[SiH]C(C)(C)CC,36

isomer,energy
O=C1CC(C(F)F)C(=O)O1,0
O=C1CC(C(F)F)=C(O)O1,19
O=C=C(CC(=O)O)C(F)F,24
O=C=CC(C(=O)O)C(F)F,25

isomer,energy
N/C=C(/C=O)CNN,0
C=C(C=N)C(O)NN,10
C=C1[C@H](N)O[C@@H]1NN,22

isomer,energy
[N-]=[N+]=CCCO,0
C1CN=NOC1,12
C=CCNN=O,19